Computed reactions and their energies (electronic energies, gas phase; products apart; closed-shell steps only; ±0.7 kcal/mol)

C/C=C1\[C@@H](C)N[CH2:1][C@H:2]1[O:3]C → C/C=C1\C(C)N[CH:1]=[CH:2]1.C[OH:3] (loss of methanol): broken C1-H4, C2-O3; formed O3-H4; reaction energy 8.5 kcal/mol

C/C=C1/[C@H](OC)C[NH:3][C@@H:1]1[CH3:2] → C/C=C(/C(C[NH2:3])OC)[CH:1]=[CH2:2] (rearrangement): broken C1-N3, C2-H4; formed N3-H4; reaction energy 10.4 kcal/mol

C/C=C1\[C@@H](C)[NH:1]C[C@H:2]1OC → C/C=C1\C(C)[NH2+:1]C[C-:2]1OC (hydrogen shift): broken C2-H3; formed N1-H3; reaction energy 63.5 kcal/mol

CO[C@H]1/C(=[CH:1]/C)[C@@H:2](C)[NH:3][CH2:4]1 → COC(/C([CH2:1]C)=[CH:2]/C)[CH:4]=[NH:3] (rearrangement): broken C2-N3, C4-H5; formed C1-H5; reaction energy 8.5 kcal/mol

C/C=[C:1]1/[C@H](OC)CN[C@@H:2]1[CH3:3] → C/C=[CH:1]/C(CN[CH:2]=[CH2:3])OC (rearrangement): broken C1-C2, C3-H4; formed C1-H4; reaction energy 16.6 kcal/mol


NC1CP[C:1]2=C[N:2]12 → NC1C[PH]#[C:1]C=[N:2]1 (ring opening): broken C1-N2; reaction energy -5.0 kcal/mol

C1PC2=[CH:3][N:4]2[CH:2]1[NH2:1] → C(PC1=[N:4][CH2:3]1)[CH:2]=[NH:1] (rearrangement): broken N1-H5, C2-N4; formed C3-H5; reaction energy -28.7 kcal/mol

N[CH:1]1[CH2:2][PH:3]C2=C[N:4]21 → C1=[N:4]C1=[PH:3].N[CH:1]=[CH2:2] (retro-[4+2] cycloaddition): broken C1-N4, C2-P3; reaction energy 6.2 kcal/mol

NC1C[PH:1][C:2]2=C[N:3]12 → NC1C[P:1]=[C:2]=C[NH:3]1 (rearrangement): broken P1-H4, C2-N3; formed N3-H4; reaction energy -29.0 kcal/mol